Loss of methylamine, calculated (gas phase, electronic energies; products apart; closed-shell steps only)

(barrier, reaction energy; kJ/mol)
CN[C@]1(C)N[C@@H]1S>>CC1=NC1S.CN  213 ± 2  101 ± 2
CNOCC(=O)O>>CN.O=CC(=O)O  224 ± 2  -86 ± 2
CNC(C)NC>>C/C=N/C.CN  235 ± 2  53 ± 2
CC[C@H](OC)[C@@](C)(N)CN>>CCC(OC)C(C)=N.CN  333 ± 9  69 ± 3